Calculated barriers (gas phase, no zero-point energy; relative to separate molecules; closed-shell steps only)

CC(=[C:1]=C=O)[CH:2]1C[CH2:3]1>>CC1=[CH:2]C[CH2:3][C:1]1=C=O
broken C2–C3; formed C1–C3
Ea = 47.5 ± 2.0 kcal/mol

CC(=[C:1]=C=O)[CH:2]1[CH2:3][CH2:4]1>>C/C([CH:1]=C=O)=[CH:2]/[CH:3]=[CH2:4]
broken C2–C4, C3–H5; formed C1–H5
Ea = 52.1 ± 0.3 kcal/mol

CC(=C=C=O)[CH:1]1[CH2:2][CH2:3]1>>CC(=C=C=O)[CH2:1][CH:2]=[CH2:3]
broken C1–C3, C2–H4; formed C1–H4
Ea = 59.0 ± 2.0 kcal/mol

CC(=[C:1]=C=O)[CH:2]1C[CH2:3]1>>CC1=[C:2](C[CH3:3])[C:1]1=C=O
broken C2–C3, C2–H4; formed C1–C2, C3–H4
Ea = 65.0 ± 0.3 kcal/mol

CC(=C=C=O)[CH:1]1[CH2:2][CH2:3]1>>CC(=C=C=O)[C:1](=[CH2:2])[CH3:3]
broken C1–H4, C2–C3; formed C3–H4
Ea = 76.8 ± 2.0 kcal/mol

C[C:1](=C=[C:2]=O)[CH:3]1C[CH2:4]1>>C1[CH:3]=[CH:4]1.C[C:1]#C[CH:2]=O
broken C1–C3, C4–H5; formed C2–H5
Ea = 78.7 ± 0.3 kcal/mol

C[C:4](C)=C(CSN)[CH:3](O)[CH2:2][CH3:1]>>C[CH:4](C)/C(CSN)=[CH:3]/O.[CH2:1]=[CH2:2]
broken C1–H5, C2–C3; formed C4–H5
Ea = 62.2 ± 0.8 kcal/mol

CC[CH:1](C(CSN)=C(C)[CH3:3])[OH:2]>>CC/[CH:1]=C(/CSN)C(C)=[CH2:3].[OH2:2]
broken C1–O2, C3–H4; formed O2–H4
Ea = 69.2 ± 0.8 kcal/mol

CS(=O)/C=C/[N+:1](=O)[O:2][C:3](C)(C)[CH3:4]>>CS(=O)/C=C/[N:1]=O.C[C:3](C)=[O+:2][CH3:4]
broken N1–O2, C3–C4; formed O2–C4
Ea = 56.0 ± 0.9 kcal/mol

SC1=[CH:5][CH:4]1[F:3].[S-]c1c[nH+:2]o[cH:1]1>>S=C1C=[N:2]O[C@H:1]1[C@H:5]1C(S)=[CH:4]1.[FH:3]
broken N2–H6, F3–C4; formed C1–C5, H6–F3
Ea = 3.6 ± 0.8 kcal/mol

FC1[CH:3]=[C:4]1S.c1o[nH+][cH:1]c1[S-:2]>>F[C@H]1[C@@H:3]2[S:2]C3=CON[C@@H:1]3[C@:4]12S
formed C1–C4, S2–C3
Ea = 4.1 ± 0.8 kcal/mol

FC1C([SH:4])=[CH:3]1.[S-]c1[cH:1][nH+]o[cH:2]1>>F[C@@H]1C(=[S:4])[C@@H:3]1[C@H:1]1NO[CH2:2]C1=S
broken S4–H5; formed C1–C3, C2–H5
Ea = 8.1 ± 0.8 kcal/mol

CCSC([NH2:1])=[O:2].O=C(F)[C:4](Cl)=[CH2:3]>>CCSC(=[NH:1])[O:2][CH2:3][CH:4](Cl)C(=O)F
broken N1–H5; formed O2–C3, H5–C4
Ea = 33.4 ± 0.8 kcal/mol

C=C(Cl)[C:2](=O)[F:3].CCSC(=O)[NH2:1]>>C=C(Cl)[C:2](=O)[NH:1]C(=O)SCC.[FH:3]
broken N1–H4, C2–F3; formed N1–C2, H4–F3
Ea = 40.0 ± 0.8 kcal/mol

CCSC([NH2:1])=[O:2].O=C(F)[C:4](Cl)=[CH2:3]>>CCSC(=[NH:1])[O:2][C:4](Cl)(C(=O)F)[CH3:3]
broken N1–H5; formed O2–C4, H5–C3
Ea = 46.5 ± 0.8 kcal/mol

CCSC(=O)[NH2:1].O=C(F)[C:3](Cl)=[CH2:2]>>CCSC(=O)[NH:1][CH2:2][CH:3](Cl)C(=O)F
broken N1–H4; formed N1–C2, H4–C3
Ea = 47.3 ± 0.8 kcal/mol

CC[S:1][C:2](N)=O.O=C(F)[C:4](Cl)=[CH2:3]>>CC[S:1][C:4](Cl)(C(=O)F)[CH2:3][C:2](N)=O
broken S1–C2; formed S1–C4, C2–C3
Ea = 56.6 ± 0.8 kcal/mol

C/[CH:1]=C/[CH2:2][CH:3](C)[SH:4]>>C[CH2:1]C=[CH2:2].C[CH:3]=[S:4]
broken C2–C3, S4–H5; formed C1–H5
Ea = 43.3 ± 0.5 kcal/mol

CC(C/[CH:2]=[CH:1]/C)[SH:3]>>C[C@H]1C[CH2:2][C@@H:1](C)[S:3]1
broken S3–H4; formed C1–S3, C2–H4
Ea = 59.5 ± 2.1 kcal/mol

C/[CH:1]=[CH:2]/CC(S)[CH3:3]>>C[C@@H:1]1[CH2:2]C[C@@H](S)[CH2:3]1
broken C3–H4; formed C1–C3, C2–H4
Ea = 104.7 ± 0.5 kcal/mol